Computed reactant, transition state and product (gas phase, electronic energies; machine-learned potential, ±0.4 kcal/mol)

NCCOCOCC(N)=O → N=C(O)COCOCCN ([1,3] hydrogen shift)

22
reactant, positions in Å
C -0.957 -0.192 2.150
O 0.081 0.052 1.226
C -0.407 0.617 0.047
O 0.704 0.802 -0.766
C 0.352 1.273 -2.063
C -0.408 -0.813 3.418
N 0.927 -0.994 3.436
O -1.160 -1.110 4.326
C -0.012 0.135 -2.993
N 1.156 -0.714 -3.184
H -1.701 -0.880 1.739
H -1.467 0.735 2.428
H -0.894 1.581 0.259
H -1.141 -0.060 -0.414
H 1.237 1.778 -2.442
H -0.467 1.996 -1.993
H 1.483 -0.715 2.649
H 1.348 -1.395 4.253
H -0.304 0.560 -3.954
H -0.887 -0.396 -2.597
H 0.918 -1.534 -3.725
H 1.485 -1.037 -2.283

22
transition state, 47.9 kcal/mol above the reactant
C -0.791 -0.216 2.138
O 0.182 0.058 1.162
C -0.386 0.625 0.019
O 0.674 0.855 -0.844
C 0.251 1.321 -2.120
C -0.119 -0.817 3.321
N 1.139 -1.063 3.508
O -0.767 -1.187 4.369
C -0.126 0.177 -3.037
N 1.043 -0.668 -3.240
H -1.545 -0.921 1.774
H -1.310 0.692 2.461
H -0.891 1.571 0.272
H -1.124 -0.067 -0.415
H 1.105 1.850 -2.537
H -0.581 2.023 -2.010
H 1.857 -0.858 2.829
H 0.508 -1.456 4.607
H -0.433 0.597 -3.996
H -0.994 -0.355 -2.627
H 0.806 -1.490 -3.778
H 1.386 -0.985 -2.342

22
product, +12.6 kcal/mol relative to the reactant
C -0.643 -0.245 2.150
O 0.283 0.054 1.141
C -0.334 0.614 0.022
O 0.694 0.876 -0.871
C 0.222 1.337 -2.131
C 0.098 -0.845 3.309
N 1.336 -1.054 3.419
O -0.761 -1.162 4.301
C -0.164 0.189 -3.040
N 1.004 -0.656 -3.249
H -1.397 -0.962 1.806
H -1.169 0.652 2.494
H -0.856 1.545 0.298
H -1.066 -0.094 -0.395
H 1.055 1.880 -2.573
H -0.618 2.026 -1.995
H 1.809 -0.747 2.573
H -0.223 -1.537 5.008
H -0.477 0.606 -3.998
H -1.028 -0.342 -2.622
H 0.765 -1.481 -3.780
H 1.356 -0.965 -2.352

Changing bonds at start, saddle and product (Å; atoms numbered as listed): N7-H18 1.00, 1.33, 2.28; O8-H18 2.53, 1.33, 0.96


CC(=O)COCOCC=O → C=C(C)O.O=CCOC=O

20
reactant, positions in Å
C -1.078 -0.813 -1.654
O -1.205 0.540 -1.310
C -1.039 0.827 0.055
O 0.044 1.692 0.261
C 1.279 1.140 -0.158
C -2.218 -1.670 -1.168
O -3.089 -1.283 -0.430
C 1.675 -0.054 0.704
C 1.798 0.193 2.180
O 1.862 -1.143 0.202
H -0.143 -1.255 -1.285
H -1.052 -0.868 -2.744
H -0.910 -0.106 0.618
H -1.912 1.362 0.414
H 2.017 1.933 -0.042
H 1.241 0.829 -1.201
H -2.193 -2.715 -1.528
H 0.906 0.696 2.548
H 1.958 -0.743 2.704
H 2.639 0.865 2.360

20
transition state, 57.3 kcal/mol above the reactant
C -1.272 -1.054 -1.815
O -1.041 0.290 -1.487
C -0.860 0.531 -0.122
O -0.196 1.587 0.154
C 1.672 1.315 -0.055
C -2.569 -1.633 -1.310
O -3.347 -1.064 -0.588
C 1.702 0.290 0.886
C 1.956 0.522 2.340
O 1.114 -0.808 0.522
H -0.461 -1.703 -1.459
H -1.281 -1.121 -2.905
H -0.020 -0.469 0.289
H -1.727 0.321 0.505
H 2.031 2.301 0.197
H 1.614 1.059 -1.101
H -2.758 -2.667 -1.655
H 1.018 0.778 2.837
H 2.344 -0.385 2.798
H 2.663 1.335 2.495

20
product, -4.1 kcal/mol relative to the reactant
C -1.765 -1.321 -0.942
O -1.667 -0.005 -1.446
C -1.734 0.985 -0.524
O -1.606 2.129 -0.832
C 2.703 1.665 -0.002
C -3.113 -1.636 -0.341
O -3.976 -0.819 -0.159
C 2.058 0.576 0.414
C 2.344 -0.183 1.663
O 1.024 0.001 -0.282
H -0.984 -1.522 -0.201
H -1.594 -1.988 -1.787
H 0.843 0.531 -1.066
H -1.895 0.624 0.498
H 3.503 2.075 0.590
H 2.446 2.154 -0.932
H -3.244 -2.697 -0.062
H 1.441 -0.283 2.264
H 2.698 -1.184 1.424
H 3.102 0.329 2.247

Bond lengths, start to saddle to product (Å; atoms in order): C3-H13 1.10, 1.37, 2.67; O4-C5 1.42, 1.90, 4.41; O10-H13 2.99, 1.21, 0.96


C[SiH](F)Br → Br.C=[SiH]F (loss of hydrogen bromide)

8
reactant, positions in Å
C -0.568 -0.715 0.467
Si 0.305 0.497 -0.620
F 1.564 -0.200 -1.282
Br 1.043 2.206 0.550
H -0.643 -0.350 1.488
H -0.027 -1.661 0.477
H -1.575 -0.903 0.095
H -0.519 1.032 -1.706

8
transition state, 83.3 kcal/mol above the reactant
C -0.611 -0.888 0.269
Si 0.111 -0.006 -0.995
F 1.606 -0.189 -1.420
Br 0.777 1.924 1.225
H 0.018 0.559 1.008
H -0.098 -1.676 0.803
H -1.684 -0.828 0.391
H -0.537 1.010 -1.815

8
product, +78.3 kcal/mol relative to the reactant
C -0.522 -0.788 0.186
Si 0.018 -0.310 -1.339
F 1.447 -0.641 -1.909
Br 0.632 2.065 2.194
H 0.217 1.021 1.304
H 0.035 -1.415 0.866
H -1.539 -0.541 0.465
H -0.708 0.515 -2.300

Changing bonds at start, saddle and product (Å; atoms numbered as listed): C1-H5 1.09, 1.74, 2.25; Si2-Br4 2.20, 3.02, 4.30; Br4-H5 3.20, 1.58, 1.43